Hydrogen transfer between molecules: 5 computed examples (gas phase, electronic energies; relative to separate molecules; closed-shell steps only)

barrier in kcal/mol
CN(C)/C=C/O.[CH2-][S+](C)C>>CN(C)/C=C/[O-].C[S+](C)C  -3 ± 1
O=S(=O)(Cl)COC(F)(F)F.[CH2-][S+](C)C>>C[S+](C)C.O=S([O-])(Cl)=COC(F)(F)F  1 ± 1
C=C1[CH-][N+]#CC1.C[SiH](O)PO>>CC1=C[N+]#CC1.C[SiH]([O-])PO  34 ± 2
C#CNC1=CN1.CC(C)CNN>>C=C=[NH+]C1=CN1.CC(C)CN[NH-]  42 ± 2
C=NC=C=NS.O=CC(F)CF>>C=N/C=C/N=[SH+].[O-]/C=C(/F)CF  46 ± 2